Calculated barriers (gas phase, electronic energies; relative to separate molecules; closed-shell steps only)

reactant: C#C/C(OS)=C(\Cl)[N:1]1C=[C:2]1N
product: C#C/C(OS)=C(Cl)/[N:1]=C/[C:2]N
bonds: broken N1-C2
barrier: 8.7 ± 0.8 kcal/mol

reactant: C#C/C(=C(\Cl)[N:3]1C(N)=[CH:4]1)[O:1][SH:2]
product: C#CC(/C(Cl)=[N:3]\C(N)=[CH:4]\[SH:2])=[O:1]
bonds: broken O1-S2, N3-C4; formed S2-C4
barrier: 24.3 ± 2.2 kcal/mol

reactant: CC/[N:1]=C\[C:2](C)(C)[CH2:3][NH2:4]
product: CC[NH:1]C=[C:2](C)C.[CH2:3]=[NH:4]
bonds: broken C2-C3, N4-H5; formed N1-H5
barrier: 49.8 ± 0.7 kcal/mol

reactant: CC(C)(/C=[N:3]\[CH2:2][CH3:1])CN
product: CC(C)(C=[NH:3])CN.[CH2:1]=[CH2:2]
bonds: broken C1-H4, C2-N3; formed N3-H4
barrier: 68.6 ± 0.6 kcal/mol

reactant: O=C1C[C:4](=O)[O:3]/C1=C\[S:2][NH2:1]
product: O=C(C[C:4](=O)[NH2:1])C(C=[S:2])=[O:3]
bonds: broken N1-S2, O3-C4; formed N1-C4
barrier: 59.7 ± 0.7 kcal/mol

reactant: NS/C=C1/C(=O)[CH2:3][C:2](=O)[O:1]1
product: NS/C=C(/C(=O)[CH:3]=[C:2]=O)[OH:1]
bonds: broken O1-C2, C3-H4; formed O1-H4
barrier: 70.4 ± 0.7 kcal/mol

reactant: NS/C=C1\OC(=O)[CH2:1]C1=[O:2]
product: NS/C=C1\OC(=O)[CH:1]=C1[OH:2]
bonds: broken C1-H3; formed O2-H3
barrier: 72.2 ± 0.8 kcal/mol

reactant: NS/C=C1\OC(=[O:1])[CH2:2]C1=O
product: NS/C=C1\OC([OH:1])=[CH:2]C1=O
bonds: broken C2-H3; formed O1-H3
barrier: 74.1 ± 0.7 kcal/mol

reactant: NS/C=[C:1]1\OC(=O)[CH2:2][C:3]1=O
product: NS/C=[CH:1]\OC(=O)[CH:2]=[C:3]=O
bonds: broken C1-C3, C2-H4; formed C1-H4
barrier: 77.1 ± 0.7 kcal/mol

reactant: C[C@H:1]1[C@H:2]2OC[C@:3]1(C)[O:4]2
product: C/[CH:1]=[CH:2]\OC[C:3](C)=[O:4]
bonds: broken C1-C3, C2-O4
barrier: 42.6 ± 0.5 kcal/mol

reactant: C[C@]12CO[C@H:2]([C@@H:1]1C)[O:3]2
product: CC1([OH:3])CO[CH:2]=[C:1]1C
bonds: broken C1-H4, C2-O3; formed O3-H4
barrier: 47.7 ± 0.5 kcal/mol

reactant: C[C@H:1]1[C@H:2]2OC[C@:3]1(C)[O:4]2
product: C/[CH:1]=[C:3](/C)CO[CH:2]=[O:4]
bonds: broken C1-C2, C3-O4
barrier: 50.2 ± 0.5 kcal/mol

reactant: C[C@@H]1[C@]2(C)[CH2:3][O:2][C@H:1]1[O:4]2
product: C[C@H]([C@]1(C)[CH2:3][O:4]1)[CH:1]=[O:2]
bonds: broken C1-O4, O2-C3; formed C3-O4
barrier: 63.4 ± 0.3 kcal/mol

reactant: CC[C:1]#C[O:2][BH:3]O
product: CC[C:1](=C=[O:2])[BH:3]O
bonds: broken O2-B3; formed C1-B3
barrier: 35.4 ± 0.5 kcal/mol

reactant: CC[C:1]#C[O:2][BH:3][OH:4]
product: CC[CH:1]=C=[O:2].[BH:3]=[O:4]
bonds: broken O2-B3, O4-H5; formed C1-H5
barrier: 36.2 ± 0.5 kcal/mol

reactant: CC[C:1]#[C:2]O[BH:3]O
product: CC[CH:1]1[C:2]2=[O+][B-:3]12O
bonds: broken B3-H4; formed C1-B3, C1-H4, C2-B3
barrier: 52.5 ± 0.5 kcal/mol

reactant: CCC#[C:1][O:2][BH:3]O
product: CCC#[CH:1].O[B:3]=[O:2]
bonds: broken C1-O2, B3-H4; formed C1-H4
barrier: 79.1 ± 0.5 kcal/mol

reactant: C[CH2:1]C#C[O:2][BH:3]O
product: C[CH:1]=C=C=[O:2].O[BH2:3]
bonds: broken C1-H4, O2-B3; formed B3-H4
barrier: 88.7 ± 0.5 kcal/mol

reactant: C[C@@H]1CCO/[C:4]1=C/[O:3][C@@H:1](C)[NH2:2]
product: C[C@@H]1CCO[C@@H:4]1C=[O:3].C[CH:1]=[NH:2]
bonds: broken C1-O3, N2-H5; formed C4-H5
barrier: 37.7 ± 0.8 kcal/mol

reactant: C[C@@H]1CCO/[C:4]1=C/[O:3][C@@H:1](C)[NH2:2]
product: C[C@@H]1CCO[C@H:4]1C=[O:3].C[CH:1]=[NH:2]
bonds: broken C1-O3, N2-H5; formed C4-H5
barrier: 37.9 ± 0.8 kcal/mol

reactant: CC1=NC(=S)[C:1]([OH:2])([F:3])CC1
product: CC1=NC(=S)[C:1](=[O:2])CC1.[FH:3]
bonds: broken C1-F3, O2-H4; formed F3-H4
barrier: 47.8 ± 0.7 kcal/mol

reactant: CC1=NC(=S)[C:1](O)([F:2])[CH2:3]C1
product: CC1=NC(=S)[C:1](O)=[CH:3]C1.[FH:2]
bonds: broken C1-F2, C3-H4; formed F2-H4
barrier: 53.0 ± 0.7 kcal/mol

reactant: CC1=NC(=[S:1])C(O)(F)C[CH2:2]1
product: CC1=[CH:2]CC(O)(F)C([SH:1])=N1
bonds: broken C2-H3; formed S1-H3
barrier: 61.4 ± 0.7 kcal/mol

reactant: OC1(F)CCC([CH3:1])=[N:2]C1=S
product: OC1(F)CCC(=[CH2:1])[NH:2]C1=S
bonds: broken C1-H3; formed N2-H3
barrier: 65.0 ± 0.7 kcal/mol

reactant: C[C:1]1=N[C:2](=S)[C:3](F)([OH:4])CC1
product: C[CH:1](CC[C:3](F)=[O:4])N=[C:2]=S
bonds: broken C2-C3, O4-H5; formed C1-H5
barrier: 68.4 ± 0.8 kcal/mol

reactant: OC1(F)CCC([CH3:1])=NC1=[S:2]
product: OC1(F)CCC(=[CH2:1])N=C1[SH:2]
bonds: broken C1-H3; formed S2-H3
barrier: 73.0 ± 0.7 kcal/mol

reactant: C[C@@H:1]1C=C[C@@:2](C)([Cl:3])C1=S
product: C[C:1]1=CC=[C:2](C)C1=S.[ClH:3]
bonds: broken C1-H4, C2-Cl3; formed Cl3-H4
barrier: 35.3 ± 0.6 kcal/mol

reactant: C[C@@H]1C=C[C@@:1]([CH3:2])([Cl:3])C1=S
product: CC1C=C[C:1](=[CH2:2])C1=S.[ClH:3]
bonds: broken C1-Cl3, C2-H4; formed Cl3-H4
barrier: 42.2 ± 0.7 kcal/mol

reactant: C[C@@H]1C=C[C@@:1]([CH3:2])([Cl:3])C1=S
product: C[C@@H]1C=C[C@@H:1]([CH2:2][Cl:3])C1=S
bonds: broken C1-Cl3, C2-H4; formed C1-H4, C2-Cl3
barrier: 68.4 ± 0.7 kcal/mol

reactant: FC1=[CH:1][PH:2]1.Oc1no[n:4][cH:3]1
product: OC1=NO[NH:4][C@H:3]1[C@H:1]1C(F)=[P:2]1
bonds: broken P2-H5; formed C1-C3, H5-N4
barrier: 33.9 ± 0.8 kcal/mol

reactant: F[C:1]1=C[PH:2]1.Oc1no[n:4][cH:3]1
product: OC1=NO[NH:4][C@H:3]1[C@:1]1(F)C=[P:2]1
bonds: broken P2-H5; formed C1-C3, H5-N4
barrier: 34.2 ± 0.8 kcal/mol

reactant: FC1=[CH:1][PH:2]1.Oc1no[n:4][cH:3]1
product: OC1=NO[N:4]([CH:1]2C(F)=[P:2]2)[CH2:3]1
bonds: broken P2-H5; formed C1-N4, H5-C3
barrier: 35.4 ± 0.7 kcal/mol

reactant: FC1=C[PH:1]1.O[c:2]1cno[n:3]1
product: O[CH:2]1C=NO[N:3]1[P:1]1C=C1F
bonds: broken P1-H4; formed P1-N3, H4-C2
barrier: 59.0 ± 0.7 kcal/mol

reactant: FC1C=[C:2]=C(C=[CH2:1])NC1
product: FC1C=[C:2]2C(=C[CH2:1]2)NC1
bonds: formed C1-C2
barrier: 19.4 ± 0.6 kcal/mol

reactant: C=C[C:1]1=C=C[CH:2](F)[CH2:3][NH:4]1
product: C=C[C:1]#C/C=[CH:2]/F.[CH2:3]=[NH:4]
bonds: broken C1-N4, C2-C3
barrier: 41.2 ± 0.6 kcal/mol

reactant: FC1C=[C:2]=C(C=[CH2:1])[NH:3]C1
product: FC1C=[C:2]2/C(=C/[CH3:1])[N:3]2C1
bonds: broken N3-H4; formed C1-H4, C2-N3
barrier: 56.7 ± 2.1 kcal/mol

reactant: F[CH:4]1C=[C:3]=C([CH:2]=[CH2:1])NC1
product: F[C:4]1=C[C:3]2=C(NC1)[CH:2]2[CH3:1]
bonds: broken C4-H5; formed C1-H5, C2-C3
barrier: 60.8 ± 0.6 kcal/mol

reactant: C=CC1=[C:1]=CC(F)C[NH:2]1
product: C=CC1=[N:2]CC(F)C=[CH:1]1
bonds: broken N2-H3; formed C1-H3
barrier: 78.7 ± 0.7 kcal/mol

reactant: CC1CO[NH:1]C(=[O:2])O1
product: CC1CO[N:1]=C([OH:2])O1
bonds: broken N1-H3; formed O2-H3
barrier: 45.6 ± 0.6 kcal/mol

reactant: C1ONC(=[O:3])[O:4][CH:2]1[CH3:1]
product: C(ONC([OH:3])=[O:4])[CH:2]=[CH2:1]
bonds: broken C1-H5, C2-O4; formed O3-H5
barrier: 61.2 ± 0.6 kcal/mol

reactant: CC1CO[NH:1][C:2](=O)[O:3]1
product: CC(CO[N:1]=[C:2]=O)[OH:3]
bonds: broken N1-H4, C2-O3; formed O3-H4
barrier: 76.1 ± 0.6 kcal/mol

reactant: C[CH:1]1[CH2:2]ONC(=[O:3])[O:4]1
product: C/[CH:1]=[CH:2]/ONC([OH:3])=[O:4]
bonds: broken C1-O4, C2-H5; formed O3-H5
barrier: 77.4 ± 0.6 kcal/mol

reactant: C[C@H:1]1C=C[C@:2]1(C)N
product: C/[CH:1]=C/C=[C:2](\C)N
bonds: broken C1-C2
barrier: 25.5 ± 0.5 kcal/mol

reactant: C[C@@H:1]1C=C[C@@:2]1(C)N
product: C/[CH:1]=C\C=[C:2](\C)N
bonds: broken C1-C2
barrier: 42.7 ± 0.5 kcal/mol

reactant: C[C@@H]1C=[CH:1][C@@:2]1(C)[NH2:3]
product: CC(C=[CH2:1])[C:2](C)=[NH:3]
bonds: broken C1-C2, N3-H4; formed C1-H4
barrier: 67.3 ± 2.1 kcal/mol

reactant: C[C@H]1C=C[C@:1]1([CH3:2])[NH2:3]
product: CC1C=C[C:1]1=[CH2:2].[NH3:3]
bonds: broken C1-N3, C2-H4; formed N3-H4
barrier: 74.0 ± 0.5 kcal/mol

reactant: C[C@@H]1[C@@](C)([NH2:3])[CH:2]=[CH:1]1
product: C[C@@H]1[C@]2(C)[C@H:2]([CH2:1]1)[NH:3]2
bonds: broken N3-H4; formed C1-H4, C2-N3
barrier: 78.6 ± 0.5 kcal/mol